Calculated relative energies of isomers, kcal/mol (electronic energies, gas phase; best shapes found; ±0.7 kcal/mol)

CC=C=CC(=O)O/C=C(/C)N  0.0
CC#C[C@H]1C(=O)O[C@@H]1[C@H](C)N  1.4
CC#CC(=C=O)[C@H](O)[C@H](C)N  15.6
CC#CC1=C(O)O[C@@H]1[C@H](C)N  27.7

CO/C=[O+]/S(C)=O  0.0
C/[O+]=C/S(C)(=O)=O  32.0
C[O+]=C=S(C)(=O)O  56.1

C=N/C=C(\N)CCCC  0.0
C[C@@H]1CC[C@@]12CNCN2  5.6
C=NC[C@]1(N)CC[C@H]1C  12.1

CNC1=C=CCC(=O)CC1  0.0
C#CC1(NC)CCC(=C)O1  11.2
C#CC(O)(CC=C=C)NC  38.1